Lowest calculated barriers found (gas phase, electronic energies; relative to the pair in contact; products in contact; from a machine-learned potential)

Start: CC(=O)NCN=C=S.C[S-]
* CS/C([S-])=N\CNC(C)=O, barrier 0.29 ± 0.03 eV   reaction energy -0.24 ± 0.03 eV  (addition)
* CSCNC(C)=O.N#C[S-], barrier 1.17 ± 0.03 eV   reaction energy -1.22 ± 0.03 eV  (substitution at carbon)
* CC(=N)[O-].CSCN=C=S, barrier 3.34 ± 0.03 eV   reaction energy +0.75 ± 0.03 eV  (substitution at carbon)


Start: OCN=C=S.[BH4-]
* B.OC/N=C/[S-], barrier 0.60 ± 0.02 eV   reaction energy +0.51 ± 0.02 eV  (hydrogen transfer between molecules)
* CN=C=S.[BH3-]O, barrier 3.10 ± 0.02 eV   reaction energy -0.93 ± 0.02 eV


Start: C[S-].FC(F)(F)OCN=C=S
* CS/C([S-])=N\COC(F)(F)F, barrier 0.05 ± 0.03 eV   reaction energy -0.89 ± 0.04 eV  (addition)
* CSCN=C=S.[O-]C(F)(F)F, barrier 0.45 ± 0.03 eV   reaction energy -1.55 ± 0.03 eV  (substitution at carbon)


Start: CC(C)CN=C=S.[F-]
* CC(C)C/N=C(\F)[S-], barrier 0.41 ± 0.03 eV   reaction energy -0.27 ± 0.03 eV  (addition)
* CC(C)CF.N#C[S-], barrier 0.82 ± 0.03 eV   reaction energy -0.86 ± 0.03 eV  (substitution at carbon)
* C=C(C)C.F.N#C[S-], barrier 1.38 ± 0.03 eV   reaction energy -1.10 ± 0.03 eV  (loss of hydrogen fluoride)


Start: CN=C=S.[OH-]
* CO.N#C[S-], barrier 0.52 ± 0.02 eV   reaction energy -1.72 ± 0.02 eV  (substitution at carbon)


Start: C#CCN=C=S.[Br-]
* C#CCBr.N#C[S-], barrier 1.01 ± 0.02 eV   reaction energy +0.15 ± 0.03 eV  (substitution at carbon)
* C=C=CBr.N#C[S-], barrier 1.40 ± 0.02 eV   reaction energy +0.17 ± 0.03 eV
* BrSC1=NC[C-]=C1, barrier 1.94 ± 0.02 eV   reaction energy +1.59 ± 0.09 eV
* S=C=NCBr.[C-]#C, barrier 2.76 ± 0.02 eV   reaction energy +2.63 ± 0.03 eV  (substitution at carbon)
* [CH-]=C=C/N=C/SBr, barrier 3.44 ± 0.02 eV   reaction energy +1.08 ± 0.03 eV  (addition)
* C#CBr.C=N[C-]=S, barrier 3.53 ± 0.03 eV   reaction energy +3.15 ± 0.02 eV  (substitution at carbon)


Start: FCCN=C=S.[BH4-]
* B.FCC/N=C/[S-], barrier 0.44 ± 0.02 eV   reaction energy +0.15 ± 0.02 eV  (hydrogen transfer between molecules)
* B.CCN=C=S.[F-], barrier 1.20 ± 0.02 eV   reaction energy +0.30 ± 0.02 eV  (loss of fluoride)


Start: FC(F)(F)CN=C=S.[Br-]
* FC(F)(F)CBr.N#C[S-], barrier 1.40 ± 0.03 eV   reaction energy +0.19 ± 0.03 eV  (substitution at carbon)
* FC(F)(F)C1N=C1S.[Br-], barrier 2.14 ± 0.03 eV   reaction energy +1.21 ± 0.03 eV
* F/C([S-])=N\CC(F)(F)Br, barrier 2.61 ± 0.03 eV   reaction energy +1.17 ± 0.04 eV
* F[C-](F)F.S=C=NCBr, barrier 3.10 ± 0.03 eV   reaction energy +3.03 ± 0.03 eV  (substitution at carbon)


Start: C[S-].FCCN=C=S
* CS/C([S-])=N\CCF, barrier 0.17 ± 0.02 eV   reaction energy -0.54 ± 0.03 eV  (addition)
* CSCCF.N#C[S-], barrier 0.84 ± 0.03 eV   reaction energy -1.30 ± 0.02 eV  (substitution at carbon)


Start: S=C=NCC1CO1.[F-]
* F/C([S-])=N\CC1CO1, barrier 0.25 ± 0.02 eV   reaction energy -0.39 ± 0.03 eV  (addition)
* [O-]C(CF)CN=C=S, barrier 0.53 ± 0.02 eV   reaction energy -0.43 ± 0.02 eV
* F.[O-]/C=C/CN=C=S, barrier 2.06 ± 0.09 eV   reaction energy -1.30 ± 0.02 eV
* C=COCF.N#C[S-], barrier 2.69 ± 0.02 eV   reaction energy -1.07 ± 0.03 eV


Start: Fc1ccc(CN=C=S)cc1.[F-]
* F.Fc1ccc(/C=N\[C-]=S)cc1, barrier 0.12 ± 0.04 eV   reaction energy +0.03 ± 0.04 eV  (hydrogen transfer between molecules)
* F/C([S-])=N\Cc1ccc(F)cc1, barrier 0.49 ± 0.04 eV   reaction energy -0.31 ± 0.04 eV  (addition)
* FCc1ccc(F)cc1.N#C[S-], barrier 0.83 ± 0.04 eV   reaction energy -0.81 ± 0.04 eV  (substitution at carbon)


Start: S=C=NCC1CO1.[Cl-]
* [O-]C(CCl)CN=C=S, barrier 0.78 ± 0.02 eV   reaction energy +0.36 ± 0.02 eV
* ClCC1CO1.N#C[S-], barrier 1.08 ± 0.02 eV   reaction energy +0.05 ± 0.03 eV  (substitution at carbon)
* Cl.[O-]C/C=C\N=C=S, barrier 1.51 ± 0.03 eV   reaction energy +1.46 ± 0.02 eV
* C=C1CO1.Cl.N#C[S-], barrier 1.88 ± 0.03 eV   reaction energy +0.80 ± 0.02 eV  (loss of hydrogen chloride)